Calculated reactions and barriers (gas phase, no zero-point energy; products apart; closed-shell steps only; from a machine-learned potential)

reactant: CC(C)(C)C(=N)[CH2:1][CH2:2][F:3]
product: CC(C)(C)C(=N)[CH:1]=[CH2:2].[FH:3]
bonds: broken C1–H4, C2–F3; formed F3–H4
barrier: 252 ± 3 kJ/mol
reaction energy: 53 ± 3 kJ/mol

reactant: CC(C)(C)C([CH2:1]CF)=[NH:2]
product: CC(C)(C)/C(=[CH:1]\CF)[NH2:2]
bonds: broken C1–H3; formed N2–H3
barrier: 272 ± 3 kJ/mol
reaction energy: 33 ± 3 kJ/mol

reactant: CC(C)(C)[C:1](C[CH2:3]F)=[NH:2]
product: CC(C)(C)[C@@:1]1([NH2:2])C[C@H:3]1F
bonds: broken C3–H4; formed C1–C3, N2–H4
barrier: 328 ± 9 kJ/mol
reaction energy: 71 ± 3 kJ/mol

reactant: CC(C)(C)[C:1]([CH2:2]CF)=[NH:3]
product: CC(C)(C)[C:1]#[N:3].FC[CH3:2]
bonds: broken C1–C2, N3–H4; formed C2–H4
barrier: 416 ± 3 kJ/mol
reaction energy: 15 ± 3 kJ/mol

---

reactant: CO/C(C)=[C:1](/[NH2:2])[CH:3](C)/C=N\N
product: COC(C)=[C:1]=[NH:2].C[CH2:3]/C=N\N
bonds: broken C1–C3, N2–H4; formed C3–H4
barrier: 475 ± 3 kJ/mol
reaction energy: 146 ± 3 kJ/mol